Lowest calculated barriers found (electronic energies, gas phase; from a machine-learned potential, ±0.6 kcal/mol)

reactant: N/C=C(\F)C1C=C1O
product: N/C=C(F)/C=C/[C]O
barrier: 26 kcal/mol
reaction energy: 2 kcal/mol

reactant: N/C=C(\F)C1C=C1O
product: N/C=C(\F)CC=C=O
barrier: 58 kcal/mol
reaction energy: -40 kcal/mol

reactant: N/C=C(\F)C1C=C1O
product: N[C][C@@H](F)[C@H]1C=C1O
barrier: 59 kcal/mol
reaction energy: 29 kcal/mol

reactant: N/C=C(\F)C1C=C1O
product: N/C=C(\F)C1CC1=O
barrier: 67 kcal/mol
reaction energy: -22 kcal/mol